Computed reactions and their energies (electronic energies, gas phase; products apart; closed-shell steps only; from a machine-learned potential)

reaction, reaction energy (kcal/mol)
CC(C)(C)/C=C/C=C\C1CO1 >> CC(C)(C)C/C=C\C=C1/CO1  +6.5 ± 0.5
CC(C)(C)/C=C/C=C\C1CO1 >> CC(C)(C)[C@@H]1C=C[C@@H]1[C@@H]1CO1  +13.5 ± 0.5
CC(C)(C)/C=C/C=C\C1CO1 >> CC(C)(C)C=C=C/C=C\CO  +1.2 ± 0.5
CC(C)(C)/C=C/C=C\C1CO1 >> CC(=O)/C=C\C=C\C(C)(C)C  -31.4 ± 0.4
CC(C)(C)/C=C/C=C\C1CO1 >> CC(C)(C)/C=C/C=C=CCO  +0.9 ± 0.4
CC(=O)N/C=C/C=C\C(C)(C)C >> CC(=O)NC/C=C\C1CC1(C)C  +10.3 ± 0.8
C#CC/C=C/C=C\c1ccc(Cl)cc1 >> C#CC[C@@H]1C=CC=C2C=CC(Cl)=C[C@@H]21  +8.0 ± 1.0
C#C/C=C\C=C/CC >> CCC1C=C=CC=C1  +12.4 ± 0.3
C#C/C=C\C=C/CC >> C#C[C@@H]1C[C@@H]1/C=C\C  +12.4 ± 0.3
CP(C)/C=C/C=C/B(O)O >> CP(C)/C=C/CC1OB1O  +36.7 ± 0.7
CP(C)/C=C/C=C/B(O)O >> CP(C)C/C=C/C1OB1O  +34.1 ± 0.7
CP(C)/C=C/C=C/B(O)O >> CP1CC1/C=C/CB(O)O  +5.7 ± 0.7
C/C=C/C=C\Cc1ccccc1 >> CC=C=C[C@@H]1C[C@@]12C=CC=CC2  +53.2 ± 0.5
COC/C=C\C=C\CC#N >> C=CC/C=C/CC#N.C=O  +12.6 ± 0.7
COC/C=C\C=C\CC#N >> C=CC=C=CCC#N.CO  +27.6 ± 0.7
COC/C=C\C=C\CC#N >> COC/C=C\C=C\C1C=N1  +42.2 ± 0.7
COC/C=C\C=C\CC#N >> C#N.C=C=C/C=C\COC  +41.8 ± 0.7
N#CC/C=C/C=C/Cl >> N#CC[C@@H]1C=C[C@H]1Cl  +9.8 ± 0.6
N#CC/C=C/C=C/Cl >> N#C[C@@H]1C[C@@H]1/C=C/Cl  +9.4 ± 0.6
N#CC/C=C/C=C/Cl >> N#C/C=C\C=C/CCl  -0.3 ± 0.6
N#CC/C=C/C=C/Cl >> C=C/C=C\C(Cl)C#N  +7.8 ± 0.6
N#CC/C=C/C=C/Cl >> Cl/C=C/C1=CC[C]N1  +36.2 ± 0.6